Computed reactant, transition state and product (electronic energies, gas phase; from a machine-learned potential, ±0.5 kcal/mol)

C=C=C=NCS → C=CC#N.C=S

Start (Å)
C 0.16 1.15 -2.46
C 0.41 0.66 -1.26
C 0.70 0.20 -0.11
N 1.04 -0.23 1.00
C 0.13 -0.88 1.91
S -1.62 -1.07 1.41
H 0.94 1.61 -3.05
H -0.83 1.11 -2.89
H 0.15 -0.31 2.84
H 0.53 -1.87 2.12
H -1.48 -0.49 0.21

Saddle point (Å), 15.3 kcal/mol above the start
C 0.79 1.90 -1.28
C 0.47 0.83 -0.56
C 1.06 -0.17 0.16
N 0.86 -1.15 0.83
C -0.65 -1.62 1.07
S -1.89 -0.63 0.31
H 1.81 2.20 -1.43
H 0.00 2.49 -1.73
H -0.71 -1.61 2.15
H -0.62 -2.63 0.68
H -0.78 0.38 -0.32

Product (Å), -22.6 kcal/mol from the start
C 1.12 1.90 -1.26
C 0.43 0.95 -0.64
C 1.07 -0.09 0.11
N 1.54 -0.94 0.73
C -1.40 -1.90 1.22
S -2.62 -1.06 0.56
H 2.20 1.93 -1.23
H 0.61 2.67 -1.82
H -1.01 -1.66 2.20
H -0.93 -2.72 0.69
H -0.65 0.91 -0.67

Changing bonds at start, saddle and product (Å; atoms numbered as listed): N4–C5 1.45, 1.60, 3.14; S6–H11 1.34, 1.63, 3.04; C2–H11 2.65, 1.35, 1.08


CCC(CN)C(O)(O)O → CCC(CN)C(=O)O.O (loss of water)

Start (Å)
C -0.55 2.26 -0.85
C -0.92 0.81 -0.57
C 0.31 -0.09 -0.46
C 1.28 0.36 0.64
N 0.60 0.65 1.90
C -0.09 -1.56 -0.32
O 1.01 -2.43 -0.42
O -0.94 -1.93 -1.36
O -0.73 -1.74 0.91
H 0.07 2.34 -1.75
H -0.01 2.70 -0.02
H -1.45 2.86 -1.02
H -1.50 0.75 0.35
H -1.55 0.43 -1.38
H 0.86 -0.05 -1.40
H 2.08 -0.38 0.73
H 1.75 1.28 0.31
H 0.13 -0.18 2.24
H 1.27 0.93 2.60
H 1.45 -2.45 0.43
H -0.55 -2.71 -1.76
H -1.25 -2.54 0.84

Saddle point (Å), 38.1 kcal/mol above the start
C -0.43 2.34 -0.79
C -0.90 0.90 -0.68
C 0.26 -0.08 -0.47
C 1.11 0.29 0.75
N 0.29 0.55 1.92
C -0.31 -1.49 -0.36
O 1.07 -2.62 -0.35
O -1.02 -1.82 -1.43
O -0.68 -1.99 0.80
H 0.34 2.45 -1.56
H -0.03 2.69 0.16
H -1.26 2.99 -1.06
H -1.61 0.80 0.14
H -1.42 0.61 -1.60
H 0.89 -0.07 -1.36
H 1.87 -0.49 0.91
H 1.66 1.20 0.50
H -0.19 -0.30 2.18
H 0.88 0.82 2.70
H 1.91 -2.20 -0.17
H -1.51 -2.62 -1.20
H 0.33 -2.64 0.63

Product (Å), -11.1 kcal/mol from the start
C -0.55 2.47 -1.01
C -1.08 1.05 -0.82
C 0.04 0.00 -0.83
C 1.12 0.25 0.22
N 0.55 0.47 1.55
C -0.54 -1.38 -0.68
O 1.66 -2.51 2.28
O -1.43 -1.66 -1.65
O -0.27 -2.19 0.17
H 0.07 2.54 -1.91
H 0.04 2.78 -0.15
H -1.37 3.17 -1.12
H -1.62 0.99 0.12
H -1.78 0.81 -1.62
H 0.51 0.02 -1.82
H 1.84 -0.57 0.19
H 1.65 1.16 -0.06
H 0.27 -0.42 1.94
H 1.27 0.82 2.16
H 1.63 -3.39 2.65
H -1.74 -2.56 -1.48
H 1.03 -2.53 1.55

Bond lengths, start to saddle to product (Å; atoms in order): C6–O7 1.41, 1.79, 3.86; O9–H22 0.96, 1.22, 1.92; O7–H22 2.59, 1.23, 0.96